Calculated reactions (electronic energies, gas phase; relative to separate molecules; ±0.9 kcal/mol)

**O=C(Cl)CCCl.O=C1ONC2=C1C2**

| product | barrier (kcal/mol) | kind |
|---|---|---|
| O=C1ON[C@]2(O/C(Cl)=C\CCl)C[C@H]12 | 19.8 | addition |